Easiest reactions found, calculated (gas phase, electronic energies; relative to separate molecules; ±1 kcal/mol)

Reactions of CC1(O)CN2SN21.O=C1NNC(=S)O1

| product | barrier (kcal/mol) | reaction energy (kcal/mol) |
|---|---|---|
| C[C@@]1(O[C@@]2(O)NNC(=S)O2)CN2SN21 | 34.9 | 3.9 |
| O[C@@]1(C[C@@]2(O)NNC(=S)O2)CN2SN21 | 74.3 | -3.0 |